[R]NC(=S)NF ([1,3] hydrogen shift): computed barriers for 5 substituents R (gas phase, no zero-point energy; lowest routes found; from a machine-learned potential)

R = 4-methylphenyl: Cc1ccc(NC(=S)NF)cc1 → Cc1ccc([NH2+]/C([S-])=N/F)cc1

R,barrier / kJ/mol,reaction energy / kJ/mol
H,201 ± 1,104 ± 2
isopropenyl,191 ± 2,97 ± 2
4-aminophenyl,194 ± 4,95 ± 4
carboxymethyl,197 ± 3,98 ± 3
4-methylphenyl,193 ± 4,98 ± 4